Calculated reactions, lowest barriers found (gas phase, electronic energies; reactants and products apart; from a machine-learned potential, ±0.7 kcal/mol)

**CC(=O)CC(=O)F.CCO**
  CCOC(=O)CC(C)=O.F   barrier 28.8 kcal/mol, energy change -11.1 kcal/mol
  CC(=O)CC(O)(F)CCO   barrier 82.8 kcal/mol, energy change -12.1 kcal/mol
  C.CC(O)C(=O)CC(=O)F   barrier 83.0 kcal/mol, energy change -5.2 kcal/mol